Computed reactions and their energies (gas phase, no zero-point energy; products apart; ±2 kJ/mol)

# CNC(C)(N)CCS

| product | reaction energy (kJ/mol) | kind |
|---|---|---|
| CC(=N)CCS.CN | 52 | loss of methylamine |
| CCS.CNC(C)=N | 24 |  |